Loss of hydrogen sulfide, calculated reaction energy (gas phase, electronic energies; products apart; closed-shell steps only; ±0.03 eV)

reaction energy in eV
C/C(=C/O)C1(S)CCO1 | C/C(C=O)=C1/CCO1.S | 0.35
C[C@@H](CN)[C@@](C)(S)SO | CC(=S=O)C(C)CN.S | 0.47
OC1=CCCC1(O)S | O=C1CCC=C1O.S | 0.09
N/N=C(/O)S | NN=C=O.S | 0.55
CC1=C(C(C)S)C1 | C=C1C/C1=C\C.S | 0.79
CC[C@@H]1CO[C@@](C)(S)ON1 | C=C1OCC(CC)NO1.S | 1.13
CC1=C(C(C)S)C1 | C/C=C1C=C/1C.S | 1.08
SC(Cl)C1=CC1 | ClC=C1C=C1.S | 0.99
COC1=C(S)C=NC1S | COC1=CN=CC1=S.S | 0.95
CCCC(O)/C=C(/N)S | CCCC(O)C=C=N.S | 1.17